Isomers, calculated energies in eV (gas phase, no zero-point energy; best shapes found; ±0.02 eV)

O=C1OCCC1CCl < C/C=C(/CCl)OC=O < O=COC/C=C/CCl < OC1OCC=C1CCl < OC1OCC/C1=C\Cl < OC1OCC/C1=C/Cl < ClC[C@]12CCO[C@H]1O2 < C=C[C@]1(CCl)O[C@@H]1O
0.00, 0.89, 0.97, 1.10, 1.15, 1.20, 1.60, 1.94